Isomers by computed energy, kJ/mol (electronic energies, gas phase; best shapes found; ±3 kJ/mol)

isomer,energy
COCCOC(=O)/C=C\CO,0
COCCOC1(O)C=CCO1,39
COCCOC(=O)CC1CO1,50

isomer,energy
CSCOc1nccs1,0
C#CNC(=S)OCSC,162
CSCOc1[nH+][c-]cs1,202
CSCO[C]NC1=CS1,377

isomer,energy
O=C(O)CSSC(=O)F,0
O=C(O)CSOC(F)=S,143
OC(O)=CSOC(F)=S,205
OC1=CSOC(F)(S)O1,225

isomer,energy
CC1=C=CSC=N1,0
C#C/C(C)=N\C=S,3
CC1=NCSC#C1,73